Calculated reactions, lowest barriers found (gas phase, electronic energies; products apart; closed-shell steps only; from a machine-learned potential)

O=CN(CO)Cc1cccs1

| product | reaction energy (kJ/mol) | barrier (kJ/mol) | kind |
|---|---|---|---|
| C=O.O/C=N/Cc1cccs1 | +132 ± 3 | 134 ± 3 | loss of formaldehyde |
| C=O.O/C=N\Cc1cccs1 | +140 ± 3 | 225 ± 3 | loss of formaldehyde |
| C=O.O=CNCc1cccs1 | +80 ± 3 | 238 ± 3 | loss of formaldehyde |
| O=CN1COC2(CC=CS2)C1 | +51 ± 3 | 261 ± 3 |  |
| O=CN1CO[C@H]2C=CS[C@@H]2C1 | +56 ± 3 | 310 ± 3 |  |
| CO.O=C=NCc1cccs1 | +70 ± 3 | 334 ± 3 | loss of methanol |

O=CCN(C=O)Cc1ccc(C(F)(F)F)cc1

| product | reaction energy (kJ/mol) | barrier (kJ/mol) | kind |
|---|---|---|---|
| CC=O.O=C=NCc1ccc(C(F)(F)F)cc1 | +38 ± 5 | 401 ± 10 | loss of acetaldehyde |

CSCN(C=O)CC1CO1

| product | reaction energy (kJ/mol) | barrier (kJ/mol) | kind |
|---|---|---|---|
| CSCN(C=O)CC(C)=O | -116 ± 3 | 273 ± 9 |  |
| CSCN(C=O)/C=C/CO | -47 ± 3 | 274 ± 3 |  |
| CSCN(C=O)CCC=O | -86 ± 3 | 283 ± 9 |  |
| C=S.CN(C=O)CC1CO1 | +117 ± 3 | 289 ± 3 |  |
| CSCNCC1CO1.[C-]#[O+] | +85 ± 3 | 369 ± 3 | loss of carbon monoxide |